Computed reactions, easiest found (gas phase, no zero-point energy; closed-shell steps only; machine-learned potential, ±4 kJ/mol)

Start: COCOC1=[NH+]C(=O)C(C(N)=O)=C1

| product | barrier (kJ/mol) | reaction energy (kJ/mol) | kind |
|---|---|---|---|
| COCOC1=[NH+]C(=O)C(C(=N)O)=C1 | 249 | 52 | [1,3] hydrogen shift |